Lowest calculated barriers found (gas phase, no zero-point energy; reactants and products apart; closed-shell steps only)

reaction, barrier, reaction energy (kJ/mol)
N[Si@H]1CO[C@@H](CF)C1>>C=C1C[SiH](N)CO1.F  277 ± 2  37 ± 2
N[Si@H]1CO[C@@H](CF)C1>>N[Si@H]1COC[C@@H](F)C1  283 ± 2  -15 ± 2
N[Si@H]1CO[C@@H](CF)C1>>N[SiH](CO)C/C=C/F  285 ± 3  47 ± 2
N[Si@H]1CO[C@@H](CF)C1>>N[SiH](/C=C/CF)CO  304 ± 2  46 ± 2
N[Si@H]1CO[C@@H](CF)C1>>C1N[Si@H]2CO[C@@H]1C2.F  317 ± 3  65 ± 2
N[Si@H]1CO[C@@H](CF)C1>>COC(CF)C[SiH]=N  336 ± 2  169 ± 2
C[C@H](S)S[C@@H](N)C#CF>>CC=S.NC=C=C(F)S  121 ± 3  3 ± 3
C[C@H](S)S[C@@H](N)C#CF>>CC(S)S.N=CC#CF  183 ± 3  69 ± 3
C[C@H](S)S[C@@H](N)C#CF>>CC=S.NC(S)C#CF  190 ± 3  86 ± 3
C[C@H](S)S[C@@H](N)C#CF>>C[C@H](S)S[C@@H]1[C-]=C(F)[NH2+]1  192 ± 3  159 ± 3
CS(=O)(=O)CC(N)=S>>CS(=O)(=O)CC(=N)S  183 ± 2  60 ± 2
CS(=O)(=O)CC(N)=S>>CS(=O)(=O)/C=C(\N)S  227 ± 2  58 ± 2
CS(=O)(=O)CC(N)=S>>CS(=O)(O)=CC(N)=S  247 ± 2  165 ± 2
CS(=O)(=O)CC(N)=S>>CS(=O)(=O)/C=C(/N)S  249 ± 2  66 ± 2
CS(=O)(=O)CC(N)=S>>C=S(=O)(O)CC(N)=S  277 ± 2  197 ± 2
CS(=O)(=O)CC(N)=S>>C=S(C)(=O)O.N=C=S  277 ± 3  267 ± 2
CS(=O)(=O)CC(N)=S>>C=S(C)(=O)OC(N)=S  322 ± 2  210 ± 2
CCN(N)CCl.COCCON>>CO.NOCCCCN(N)CCl  424 ± 4  -31 ± 4
C/C(S)=C/O.S=C1N2CC12S>>CC(=S)[C@H](O)[C@]1(S)N2C[C@@]21S  90 ± 3  -71 ± 3
C/C(S)=C/O.S=C1N2CC12S>>CC(=S)[C@H](O)[C@@]1(S)N2C[C@@]21S  107 ± 3  -76 ± 3
C/C(S)=C/O.S=C1N2CC12S>>C=C(S)[C@H](O)S[C@H]1N2C[C@]12S  131 ± 3  -21 ± 3
CCC(=N)C(O)(Cl)C(C)=O>>CCC(=N)C(=O)C(C)=O.Cl  165 ± 3  63 ± 3
CCC(=N)C(O)(Cl)C(C)=O>>C/C(O)=C(\O)Cl.CC=C=N  302 ± 3  201 ± 3
CCC(=N)C(O)(Cl)C(C)=O>>C[C@H]1O[C@@H](C)C(=N)[C@]1(O)Cl  359 ± 9  23 ± 3
C[C@@H](C#CCl)[C@H](N)[C@H](C)F>>CC(F)C=N.CC=C=CCl  221 ± 3  70 ± 3
C[C@@H](C#CCl)[C@H](N)[C@H](C)F>>C=C[C@@H](N)[C@@H](C)C#CCl.F  247 ± 3  74 ± 3
C[C@@H](C#CCl)[C@H](N)[C@H](C)F>>C/C=C(/N)C(C)C#CCl.F  272 ± 3  51 ± 3
C[C@@H](C#CCl)[C@H](N)[C@H](C)F>>CC(C#CCl)C=N.CCF  456 ± 3  99 ± 3
C=C=C=NC(C)=O>>C=C1[C]N=C(C)O1  129 ± 2  89 ± 9
C=C=C=NC(C)=O>>C=C=O.C=CC#N  175 ± 2  -42 ± 2
C=C=C=NC(C)=O>>C/C(O)=N/C1=C=C1  260 ± 2  114 ± 2